Calculated reactions, lowest barriers found (gas phase, electronic energies; products apart; closed-shell steps only; from a machine-learned potential, ±3 kJ/mol)

reaction, barrier, reaction energy (kJ/mol)
C[C@H]1C[C@@H](C=S)N1O>>CC(C/C=C/S)N=O,156,7
C[C@H]1C[C@@H](C=S)N1O>>CC1CC(C=S)=N1.O,237,-97
C=C=C(CO)N(C)C=O>>C=O.CC#CN(C)C=O,210,97
C=C=C(CO)N(C)C=O>>C=NC=O.CC#CCO,267,131
C=C=C(CO)N(C)C=O>>C/N=C/O.C=C=C=CO,306,158
C=C=C(CO)N(C)C=O>>C#CC(=C)N(C)C=O.O,329,46
C=C=C(CO)N(C)C=O>>CN(C=O)C1=CCOC1,347,-89
COSCC(C)C>>CC(C)C=S.CO,235,28
COSCC(C)C>>C=S.COC(C)C,387,75